Computed reactions, easiest found (electronic energies, gas phase; products apart, ions in contact; closed-shell steps only)

Start: CS/C([O-])=C/CCO
- CSC(=O)CC[CH-]O: energy change +218 ± 2 kJ/mol, activation energy 289 ± 2 kJ/mol
- CS/C=C(\[O-])CCO: energy change +6 ± 2 kJ/mol, activation energy 327 ± 2 kJ/mol
- C=C/C=C(\[O-])SC.O: energy change -6 ± 2 kJ/mol, activation energy 329 ± 2 kJ/mol
- [CH2-][SH+]/C([O-])=C/CCO: energy change +231 ± 2 kJ/mol, activation energy 366 ± 2 kJ/mol
- C[S-].O=CC1CCO1: energy change +131 ± 2 kJ/mol, activation energy 368 ± 2 kJ/mol

Start: C=NC[C@](F)(C=O)[C@@H](C)CC
- C=N/C=C(/C=O)C(C)CC.F: energy change +24 ± 3 kJ/mol, activation energy 262 ± 3 kJ/mol
- CC[C@H](C)[C@]1(F)C=NC[C@@H]1O: energy change -47 ± 3 kJ/mol, activation energy 275 ± 3 kJ/mol
- C=NCC(=C=O)C(C)CC.F: energy change +60 ± 3 kJ/mol, activation energy 319 ± 3 kJ/mol

Start: C#CC(=C)CCO
- C#CC(=C)C.C=O: energy change +80 ± 1 kJ/mol, activation energy 189 ± 1 kJ/mol
- C=C1CCOC1=C: energy change -107 ± 1 kJ/mol, activation energy 248 ± 1 kJ/mol
- C#C[C@]1(C)C[C@@H]1O: energy change +31 ± 1 kJ/mol, activation energy 281 ± 1 kJ/mol
- CC1=C=COCC1: energy change +53 ± 1 kJ/mol, activation energy 304 ± 1 kJ/mol
- C=C=C1CCOC1: energy change -26 ± 1 kJ/mol, activation energy 309 ± 1 kJ/mol